[1,3] hydrogen shift, calculated (electronic energies, gas phase; closed-shell steps only; from a machine-learned potential)

(barrier, reaction energy; kJ/mol)
C[C@H](S)[C@](C)(CO)[C@H](N)S>>C[C@H](S)[C@](C)(CO)[C@H]([NH3+])[S-]  117 ± 3  43 ± 3
C=C[C@H](C)/C=C/[C@](N)(S)SC>>C=C[C@H](C)/C=C/[C@]([NH3+])([S-])SC  127 ± 3  77 ± 3
C=C(C)C=C=CN>>C=C(C)/C=C/C=N  210 ± 2  -80 ± 2
CS(=O)Cc1cccc(C(=O)O)c1>>[CH2-][S+](O)Cc1cccc(C(=O)O)c1  217 ± 4  124 ± 4
CC/C(CN)=C(\O)C(C)CC>>CC[C@H](CN)C(=O)[C@@H](C)CC  249 ± 3  -47 ± 3
C=CCSN/C=C\C>>C=CCS/N=C/CC  281 ± 2  -12 ± 2
C=NC(C)/C=C(/C)SC(C)=O>>C=NC(C)/C=C(/C)SC(=C)O  294 ± 3  85 ± 3
C[C@H]1CC[C@H]1C(=O)N=O>>CC1CC/C1=C(/O)N=O  300 ± 9  -4 ± 9
O=C1C=CC2=C(C2)O1>>OC1=C=CC2=C(C2)O1  308 ± 1  244 ± 2
C=C(N)SC(F)C(C)C>>[CH-]=C([NH3+])SC(F)C(C)C  312 ± 3  275 ± 3
CC1=CPCCC1>>CC1C=PCCC1  339 ± 9  7 ± 2
C#CCc1cccc(SC)c1>>C#C/C=C1/C=C(SC)C=CC1  392 ± 3  90 ± 3
C#CCc1cccc(C)c1>>C#C/C=C1/C=C(C)C=CC1  397 ± 2  95 ± 2